Computed reactions and their energies (gas phase, no zero-point energy; products apart; closed-shell steps only; machine-learned potential, ±0.02 eV)

C[C@@H]1N[C@H](N)[C@]1(C)O

| product | reaction energy (eV) |
|---|---|
| C[C@@H]1N=C[C@]1(C)O.N | 0.76 |
| CCNC(N)C(C)=O | -0.49 |
| C=CC(C)(O)C(N)N | -0.24 |